Reactions found by calculation (electronic energies, gas phase; products apart; from a machine-learned potential, ±2 kJ/mol)

C[C:1](O)(S[BH:3]S)[Br:2]>>C/[C:1](O)=[S+]/[BH-:3](S)[Br:2]
broken C1-Br2; formed Br2-B3
barrier 66 kJ/mol, reaction energy -40 kJ/mol

C[C:1](SBS)([OH:2])[Br:3]>>C[C:1](SBS)=[O:2].[BrH:3]
broken C1-Br3, O2-H4; formed Br3-H4
barrier 105 kJ/mol, reaction energy 6 kJ/mol

CC(Br)(S[BH:2]S)[OH:1]>>CC1(Br)S[B:2](S)[O:1]1.[H:3][H:4]
broken O1-H3, B2-H4; formed O1-B2, H3-H4
barrier 196 kJ/mol, reaction energy -12 kJ/mol

C[C:1](Br)([OH:2])[S:3]BS>>C[C:1](Br)=[O:2].SB[SH:3]
broken C1-S3, O2-H4; formed S3-H4
barrier 207 kJ/mol, reaction energy 7 kJ/mol